Calculated start, saddle point and product (electronic energies, gas phase; ±0.7 kcal/mol)

CCP(C)C(C)=C=O → C/P=C(/C)C=O.C=C (loss of ethylene)

Reactant (Å):
C 1.50 1.21 -0.70
C 1.34 0.68 0.72
P 0.24 -0.78 0.98
C 0.86 -1.92 -0.33
C -1.34 -0.22 0.27
C -2.40 0.35 1.18
C -1.50 -0.35 -1.02
O -1.59 -0.51 -2.17
H 2.13 2.10 -0.70
H 0.54 1.48 -1.13
H 1.97 0.48 -1.35
H 2.31 0.40 1.14
H 0.95 1.46 1.38
H 0.81 -1.52 -1.34
H 1.90 -2.16 -0.10
H 0.28 -2.84 -0.29
H -2.04 1.25 1.68
H -2.67 -0.37 1.96
H -3.30 0.61 0.63

Transition state (Å), 59.7 kcal/mol above it:
C 1.45 1.16 -0.72
C 1.56 0.82 0.63
P 0.20 -0.82 1.16
C 0.99 -1.93 -0.08
C -1.22 -0.30 0.33
C -2.35 0.36 1.08
C -1.10 0.00 -1.06
O -1.78 -0.08 -2.05
H 1.05 2.12 -1.01
H -0.02 0.57 -1.16
H 2.04 0.64 -1.46
H 2.41 0.22 0.92
H 1.27 1.56 1.37
H 0.94 -1.54 -1.10
H 2.03 -2.10 0.18
H 0.46 -2.88 -0.07
H -2.00 1.03 1.86
H -2.97 -0.40 1.57
H -2.99 0.92 0.40

Product (Å), at 30.1 kcal/mol:
C 2.29 1.86 -0.68
C 2.40 1.64 0.63
P -0.12 -0.93 1.16
C 1.02 -1.69 -0.07
C -1.55 -0.61 0.34
C -2.70 0.01 1.07
C -1.78 -0.89 -1.08
O -2.84 -0.67 -1.64
H 1.62 2.61 -1.07
H -0.94 -1.33 -1.65
H 2.87 1.29 -1.40
H 3.07 0.89 1.02
H 1.82 2.20 1.35
H 1.20 -1.05 -0.93
H 1.97 -1.86 0.43
H 0.65 -2.66 -0.41
H -2.46 0.18 2.12
H -3.58 -0.63 1.00
H -2.97 0.97 0.61

Bond lengths, start to saddle to product (Å; atoms in order): C1–H10 1.09, 1.65, 4.65; C2–P3 1.85, 2.19, 3.63; C7–H10 2.74, 1.22, 1.10


C/C=C(\CO)C(F)(C=O)ON → CC/C(CO)=C(/F)C=O.N=O

Reactant (Å):
C 0.09 -0.01 -2.66
C 0.43 0.41 -1.27
C 0.32 -0.33 -0.16
C -0.16 -1.76 -0.11
O -1.50 -1.87 0.37
C 0.69 0.21 1.19
F 1.65 -0.59 1.76
C 1.24 1.63 1.29
O 0.67 2.61 0.87
O -0.38 0.11 2.13
N -1.56 0.81 1.73
H 0.99 -0.03 -3.27
H -0.38 -0.98 -2.71
H -0.58 0.72 -3.11
H 0.79 1.42 -1.17
H -0.17 -2.18 -1.11
H 0.51 -2.36 0.50
H -1.47 -1.75 1.32
H 2.18 1.70 1.87
H -1.29 1.77 1.56
H -1.83 0.40 0.84

Transition state (Å), 37.6 kcal/mol above it:
C -0.82 0.00 -2.18
C -0.09 0.51 -0.96
C 0.64 -0.40 -0.14
C 0.37 -1.88 -0.24
O -0.95 -2.16 0.20
C 1.28 0.06 0.98
F 1.85 -0.82 1.82
C 1.44 1.43 1.47
O 1.04 2.43 0.88
O -0.76 0.44 1.91
N -1.40 1.15 1.10
H -0.11 -0.26 -2.97
H -1.42 -0.88 -1.95
H -1.47 0.77 -2.58
H 0.35 1.50 -1.05
H 0.42 -2.20 -1.28
H 1.11 -2.44 0.32
H -1.07 -1.71 1.04
H 1.93 1.49 2.45
H -1.03 2.13 1.14
H -1.07 0.80 -0.10

Product (Å), at 20.9 kcal/mol:
C -0.58 0.02 -2.32
C -0.54 0.39 -0.84
C 0.36 -0.51 -0.05
C 0.16 -2.00 -0.21
O -1.21 -2.35 -0.14
C 1.30 -0.05 0.79
F 2.08 -0.93 1.48
C 1.65 1.32 1.19
O 1.20 2.35 0.71
O -0.73 1.24 2.73
N -1.36 2.09 2.13
H 0.42 0.05 -2.76
H -0.99 -0.98 -2.47
H -1.20 0.72 -2.86
H -0.23 1.42 -0.72
H 0.50 -2.30 -1.20
H 0.75 -2.55 0.53
H -1.51 -2.24 0.76
H 2.40 1.35 1.99
H -0.68 2.65 1.55
H -1.55 0.29 -0.43

Bond lengths, start to saddle to product (Å; atoms in order): C6–O10 1.43, 2.27, 3.09; N11–H21 1.02, 1.29, 3.13; C2–H21 3.09, 1.34, 1.09